Computed reactions and barriers (gas phase, electronic energies; relative to separate molecules; ±0.9 kcal/mol)

reactant: C/[CH:1]=C(/O)[NH:2]C.CC1OP[N:4]=[CH:3]1
product: C[C@@H]1OP[NH:4][C@@H:3]1[C@H:1](C)/C(O)=[N:2]/C
bonds: broken N2–H5; formed C1–C3, H5–N4
barrier: 8.9 kcal/mol
reaction energy: -32.2 kcal/mol